Calculated reaction energies (gas phase, electronic energies; reactants and products apart; ±0.03 eV)

reactant: NCCON[SiH3]
product: N[SiH2]NCCO
reaction energy: -3.17 eV

reactant: NCCON[SiH3]
product: NCCO[SiH2]N
reaction energy: -3.63 eV

reactant: NCCON[SiH3]
product: C=CN.ON[SiH3]
reaction energy: 0.50 eV

reactant: NCCON[SiH3]
product: NCC=O.N[SiH3]
reaction energy: -1.56 eV

reactant: NCCON[SiH3]
product: NC1CON[SiH2]1.[H][H]
reaction energy: 0.70 eV


reactant: CN(C)C(O)=S.C[C@@H]1C[C@@H](C)S1
product: C[C@H](C[C@@H](C)S)OC(=S)N(C)C
reaction energy: -0.47 eV


reactant: C/C=C1/CCO1.C=CSC(=S)Br
product: C=C[C@@]1([C@@H](C)SC(=S)Br)CCO1
reaction energy: -1.21 eV


reactant: CC1=C(F)[C@]2(S)C[C@H]1C2
product: C[C@@]12C[C@@H]1CC(S)=C2F
reaction energy: -0.88 eV

reactant: CC1=C(F)[C@]2(S)C[C@H]1C2
product: CC1=CC[C@@]2(S)C[C@@]12F
reaction energy: -0.81 eV

reactant: CC1=C(F)[C@]2(S)C[C@H]1C2
product: CC1=C(F)C(=S)CC1C
reaction energy: -1.63 eV

reactant: CC1=C(F)[C@]2(S)C[C@H]1C2
product: C/C(=C\F)C1CC(=S)C1
reaction energy: -0.32 eV